Calculated reaction energies (electronic energies, gas phase; reactants and products apart; from a machine-learned potential, ±0.6 kcal/mol)

{
 "reactant": "CCC(=C\\Br)/C(C)=C/Cl",
 "reactions_kcal_mol": [
  {
   "product": "CCC1=C(C)[C@H](Cl)[C@H]1Br",
   "reaction_energy": 0,
   "type": "ring closure (ring of 4)"
  },
  {
   "product": "CCC(/C=C(\\C)Cl)=C\\Br",
   "reaction_energy": 1
  }
 ]
}


{
 "reactant": "CC(=O)O.N#CC1C=CCC1",
 "reactions_kcal_mol": [
  {
   "product": "CC(=O)O[C@H]1CCC[C@@H]1C#N",
   "reaction_energy": -15,
   "type": "addition"
  },
  {
   "product": "CC(O)(O)C1C=C(C#N)CC1",
   "reaction_energy": -4,
   "type": "addition"
  },
  {
   "product": "CC(O)(O)[C@H]1C=CC[C@@H]1C#N",
   "reaction_energy": 0,
   "type": "addition"
  },
  {
   "product": "C=C(O)O[C@H]1CC[C@@H](C#N)C1",
   "reaction_energy": 11,
   "type": "addition"
  },
  {
   "product": "CC(O)(O)[C@H]1C=CC[C@H]1C#N",
   "reaction_energy": 0,
   "type": "addition"
  },
  {
   "product": "C=C(O)O[C@H]1CC[C@H](C#N)C1",
   "reaction_energy": 11,
   "type": "addition"
  },
  {
   "product": "CC(=O)O[C@H]1CC[C@H](C#N)C1",
   "reaction_energy": -16,
   "type": "addition"
  },
  {
   "product": "N#C[C@H]1CC[C@@H](CC(=O)O)C1",
   "reaction_energy": -22,
   "type": "addition"
  }
 ]
}


{
 "reactant": "OC/C=C\\NC1=NNC1",
 "reactions_kcal_mol": [
  {
   "product": "C=C/C=N/C1=NNC1.O",
   "reaction_energy": 10,
   "type": "loss of water"
  },
  {
   "product": "C=C(N=N)N/C=C\\CO",
   "reaction_energy": -6,
   "type": "ring opening"
  },
  {
   "product": "OC/C=C\\N=C1/CNN1",
   "reaction_energy": 2,
   "type": "[1,3] hydrogen shift"
  }
 ]
}


{
 "reactant": "C1=CC(c2ccco2)CC1.C=[O+][O-]",
 "reactions_kcal_mol": [
  {
   "product": "c1coc([C@H]2CC[C@@H]3OOC[C@@H]32)c1",
   "reaction_energy": -69,
   "type": "[3+2] cycloaddition"
  },
  {
   "product": "C1=C[C@H](C2=C[C@H]3OOC[C@H]3O2)CC1",
   "reaction_energy": -53,
   "type": "[3+2] cycloaddition"
  },
  {
   "product": "C1=C[C@H]([C@]23COO[C@H]2C=CO3)CC1",
   "reaction_energy": -52,
   "type": "[3+2] cycloaddition"
  },
  {
   "product": "C1=C[C@H]([C@@]23OC=C[C@@H]2COO3)CC1",
   "reaction_energy": -58,
   "type": "[3+2] cycloaddition"
  },
  {
   "product": "OOCc1ccoc1C1C=CCC1",
   "reaction_energy": -53,
   "type": "addition"
  },
  {
   "product": "OOCc1coc(C2C=CCC2)c1",
   "reaction_energy": -53,
   "type": "addition"
  },
  {
   "product": "OOC[C@H]1CC=C[C@@H]1c1ccco1",
   "reaction_energy": -53,
   "type": "addition"
  }
 ]
}